Calculated start, saddle point and product (gas phase, no zero-point energy; from a machine-learned potential, ±3 kJ/mol)

C[Si@]1(N)OCOC(=O)[C@H]1N → C[Si]1(N)OCO/C(=C/N)O1 ([1,3] shift of a group)

20
reactant, positions in Å
C -2.058 -0.877 1.136
Si -0.758 -0.239 0.004
N -1.326 1.137 -0.822
O -0.266 -1.501 -0.950
C 0.852 -1.291 -1.752
O 2.030 -0.932 -1.030
C 1.990 0.199 -0.255
O 2.844 1.033 -0.360
C 0.886 0.234 0.782
N 0.831 1.441 1.582
H -2.253 -0.163 1.935
H -2.990 -1.055 0.600
H -1.743 -1.820 1.582
H -2.288 1.235 -1.097
H -0.730 1.741 -1.364
H 0.653 -0.507 -2.489
H 1.107 -2.220 -2.250
H 1.107 -0.627 1.425
H 1.768 1.765 1.785
H 0.373 2.182 1.069

20
transition state, 146 kJ/mol above the reactant
C -1.812 -0.715 0.839
Si -0.625 0.026 -0.384
N -1.372 1.447 -0.874
O -0.285 -1.218 -1.424
C 1.027 -1.451 -1.828
O 1.905 -1.161 -0.722
C 1.505 0.028 -0.197
O 1.164 0.975 -1.011
C 1.125 0.056 1.131
N 0.799 1.261 1.801
H -1.902 -0.079 1.719
H -2.801 -0.827 0.390
H -1.472 -1.701 1.150
H -2.292 1.693 -0.558
H -0.910 2.153 -1.416
H 1.294 -0.824 -2.674
H 1.161 -2.506 -2.040
H 1.238 -0.834 1.731
H 1.288 1.346 2.679
H 0.994 2.062 1.216

20
product, -42 kJ/mol relative to the reactant
C -2.447 -0.613 0.340
Si -1.114 0.187 -0.648
N -1.740 1.528 -1.447
O -0.417 -0.835 -1.730
C 0.788 -1.466 -1.389
O 0.976 -1.525 0.012
C 1.162 -0.283 0.563
O 0.167 0.618 0.320
C 2.200 0.001 1.347
N 2.295 1.194 2.090
H -2.949 0.103 0.991
H -3.192 -1.070 -0.311
H -2.019 -1.395 0.966
H -2.642 1.909 -1.232
H -1.223 2.091 -2.097
H 1.625 -0.928 -1.842
H 0.756 -2.497 -1.729
H 2.954 -0.752 1.506
H 3.222 1.589 2.060
H 1.627 1.878 1.762

Changing bonds at start, saddle and product (Å; atoms numbered as listed): Si2-C9 1.88, 2.31, 3.87; Si2-O8 3.84, 2.12, 1.66


C=C(C(=O)CC)C(C)Cl → C=CC(=C)C(=O)CC.Cl (loss of hydrogen chloride)

20
reactant, positions in Å
C -0.229 -0.577 -2.161
C 0.103 -0.230 -0.915
C -0.760 0.792 -0.220
O -1.419 1.578 -0.868
C -0.821 0.765 1.290
C -1.771 1.806 1.854
C 1.265 -0.825 -0.175
C 1.982 -1.954 -0.879
Cl 2.459 0.501 0.150
H -1.079 -0.102 -2.630
H 0.320 -1.317 -2.721
H -1.120 -0.245 1.590
H 0.190 0.907 1.676
H -2.777 1.662 1.469
H -1.453 2.807 1.567
H -1.799 1.746 2.939
H 0.954 -1.144 0.818
H 2.811 -2.303 -0.266
H 2.381 -1.625 -1.836
H 1.296 -2.784 -1.045

20
transition state, 220 kJ/mol above the reactant
C -0.153 -0.446 -2.326
C -0.023 -0.353 -0.989
C -0.750 0.777 -0.283
O -1.259 1.645 -0.953
C -0.819 0.763 1.220
C -1.616 1.928 1.775
C 0.719 -1.342 -0.253
C 1.754 -2.142 -0.766
Cl 2.708 0.284 0.646
H -0.749 0.288 -2.848
H 0.300 -1.248 -2.890
H -1.253 -0.193 1.532
H 0.211 0.768 1.588
H -2.644 1.904 1.421
H -1.182 2.873 1.459
H -1.622 1.894 2.863
H 0.504 -1.440 0.803
H 2.506 -1.295 -0.307
H 1.914 -2.163 -1.835
H 1.988 -3.047 -0.222

20
product, 64 kJ/mol relative to the reactant
C -0.379 -0.630 -2.401
C -0.213 -0.534 -1.075
C -0.818 0.655 -0.369
O -1.306 1.565 -1.005
C -0.792 0.671 1.141
C -1.425 1.920 1.724
C 0.516 -1.554 -0.303
C 1.620 -2.171 -0.739
Cl 3.175 0.753 0.830
H -0.904 0.151 -2.932
H -0.010 -1.484 -2.951
H -1.300 -0.230 1.495
H 0.249 0.571 1.461
H -2.466 2.004 1.420
H -0.910 2.811 1.373
H -1.379 1.896 2.810
H 0.131 -1.810 0.677
H 2.581 -0.266 0.325
H 2.062 -1.921 -1.694
H 2.100 -2.939 -0.149

Changing bonds at start, saddle and product (Å; atoms numbered as listed): C7-Cl9 1.81, 2.72, 3.70; C8-H18 1.09, 1.22, 2.38; Cl9-H18 2.86, 1.85, 1.28


CC(C)C(=O)C=S → CC(C)C12[CH-][S+]1O2

15
reactant, positions in Å
C 1.646 -0.730 -0.029
C 0.384 0.073 0.225
C -0.571 -0.652 1.180
C -0.354 0.371 -1.063
O -0.096 -0.158 -2.119
C -1.474 1.385 -0.944
S -2.613 1.603 -2.060
H 1.402 -1.674 -0.512
H 2.154 -0.939 0.911
H 2.330 -0.192 -0.683
H 0.639 1.041 0.671
H -0.087 -0.807 2.142
H -0.839 -1.626 0.769
H -1.489 -0.090 1.350
H -1.471 1.979 -0.032

15
transition state, 196 kJ/mol above the reactant
C 1.596 -0.644 -0.111
C 0.325 0.050 0.365
C -0.542 -0.895 1.201
C -0.480 0.578 -0.778
O -0.600 -0.111 -1.882
C -1.291 1.693 -0.882
S -2.198 1.249 -2.262
H 1.344 -1.502 -0.732
H 2.176 -0.996 0.741
H 2.220 0.026 -0.700
H 0.589 0.915 0.979
H 0.031 -1.284 2.042
H -0.870 -1.737 0.592
H -1.423 -0.385 1.587
H -1.315 2.630 -0.353

15
product, 94 kJ/mol relative to the reactant
C 1.561 -0.489 -0.167
C 0.259 0.036 0.439
C -0.478 -1.066 1.198
C -0.610 0.622 -0.611
O -1.055 -0.184 -1.656
C -1.171 1.809 -0.908
S -1.910 1.124 -2.340
H 1.353 -1.295 -0.870
H 2.210 -0.879 0.616
H 2.092 0.298 -0.699
H 0.491 0.853 1.126
H 0.172 -1.507 1.952
H -0.788 -1.852 0.511
H -1.368 -0.676 1.691
H -1.194 2.791 -0.476

Changing bonds at start, saddle and product (Å; atoms numbered as listed): C4-S7 2.76, 2.37, 2.22; O5-S7 3.07, 2.13, 1.70